Loss of ethylene, calculated reaction energy and barrier (gas phase, electronic energies; products apart; closed-shell steps only)

reaction energy, barrier in kcal/mol
CCC1(N=O)NCC(=O)C1=O | C=C.O=C1CN/C(=N\O)C1=O | +8.0 ± 0.8 | 46.7 ± 0.8
CCNC(C)=C=N | C=C.CC(=N)C=N | +3.3 ± 0.5 | 52.7 ± 0.5
CCN(CNO)C(=S)C#N | C=C.N#C/C(S)=N\CNO | +36.9 ± 0.7 | 60.5 ± 0.7
C=C(NO)N(C=O)CC | C/C(=N/C=O)NO.C=C | +16.4 ± 0.7 | 62.1 ± 0.7
CCC1N=C=N/C(=N\CN)O1 | C=C.NC/N=c1\ncnco1 | -9.6 ± 0.8 | 62.2 ± 0.8
CC[C@](S)(/C=C/N)[Si@H](F)[SiH3] | C=C.NC/C=C(\S)[SiH](F)[SiH3] | +28.4 ± 0.7 | 62.2 ± 0.7
BC(F)C(=O)C(=O)NCC | BC(F)C(=O)C(=N)O.C=C | +37.1 ± 0.7 | 64.6 ± 0.7
CCN1C[Si](C)(C)C1 | C=C.C[Si]1(C)CNC1 | +25.1 ± 0.6 | 69.2 ± 0.6
CCNCC1(O)CN1C | C=C.CN1CC1(O)CN | +19.7 ± 0.6 | 72.1 ± 0.6
CCN(CC)[C@H](C)[C@@H](C)F | C=C.CCN[C@H](C)[C@@H](C)F | +18.4 ± 0.7 | 72.4 ± 0.7
CCN(C)C12CN1N2 | C=C.CNC12CN1N2 | +22.3 ± 0.6 | 75.9 ± 0.6
CC/C(=C\F)CF | C=C.F/C=C/CF | +28.6 ± 0.5 | 83.5 ± 2.1